Computed reactions and their energies (electronic energies, gas phase; reactants and products apart; closed-shell steps only)

CP(C)C.O/C=C\c1cccs1

| product | reaction energy (kcal/mol) | kind |
|---|---|---|
| CP(C)CC(O)Cc1cccs1 | -18.9 ± 0.8 | addition |

O[C@]1(CCl)C[C@]1(S)Cl

| product | reaction energy (kcal/mol) | kind |
|---|---|---|
| Cl.OC1(CCl)CC1=S | 24.7 ± 0.6 | loss of hydrogen chloride |
| O[C@]1(Cl)CC[C@]1(S)Cl | -10.3 ± 0.6 |  |
| O/C(=C\Cl)CC(S)Cl | -12.6 ± 0.6 |  |
| CC(O)(CCl)C(=S)Cl | -14.1 ± 0.6 |  |

CS/C=C/O.P

| product | reaction energy (kcal/mol) | kind |
|---|---|---|
| CSCC(O)P | -20.1 ± 0.4 | addition |
| CSC(P)CO | -21.5 ± 0.4 | addition |
| CS/C=C/OP.[H][H] | 9.6 ± 0.4 |  |

C=C(CC)C(C)/C=C/C

| product | reaction energy (kcal/mol) | kind |
|---|---|---|
| C=C1[C@H](C)C(CC)[C@H]1C | 3.7 ± 0.4 |  |
| C/C=C/C(C)=C(/C)CC | -4.3 ± 0.4 | [1,3] hydrogen shift |

C=CC(=C)C.CN(C)/C=C/O

| product | reaction energy (kcal/mol) | kind |
|---|---|---|
| CC1=CC[C@H](O)[C@@H](N(C)C)C1 | -41.0 ± 0.8 | [4+2] cycloaddition |
| C=C(C)CCC(C=O)N(C)C | -27.1 ± 0.8 | addition |
| C=C[C@H](C)C[C@H](C=O)N(C)C | -24.2 ± 0.8 | addition |
| C=CC(C)C/C(O)=C\N(C)C | -19.8 ± 0.8 | addition |

C=C=C=C1[C@@H]2O[C@H]12

| product | reaction energy (kcal/mol) | kind |
|---|---|---|
| C=C=C=C=CC=O | -61.5 ± 0.3 |  |